Isomers by computed energy, kcal/mol (electronic energies, gas phase; best shapes found; from a machine-learned potential, ±0.6 kcal/mol)

C[C@H]1OC(=O)[C@H](C)[C@@H]1F  0.0
C=C[C@@H](F)[C@@H](C)C(=O)O  11.8
CC1=C(O)OCCC1F  18.9
CC1=C(O)O[C@H](C)[C@H]1F  19.5
C/C=C(/O)OC/C=C/F  50.2
C/C=C(/O)OC/C=C\F  50.5